[4+2] cycloaddition: 10 computed examples (gas phase, no zero-point energy; relative to separate molecules; closed-shell steps only; from a machine-learned potential)

(barrier; eV)
C=C/C=C/OC.C=C/C=C/SC → C=C[C@@H]1CC=C[C@H](SC)[C@H]1OC: 1.31 ± 0.04
C=C/C=C/CO.O=CO → OC[C@@H]1C=CCO[C@@H]1O: 1.70 ± 0.02
C=C(C)S(C)=O.c1ccoc1 → C[C-]1CC2OC=CC2O[S+]1C: 2.22 ± 0.03
C/C=C/S.C=CC(=C)C → CC1=CC[C@@H](S)[C@H](C)C1: 1.02 ± 0.03
C=C(C)c1ccc(C)cc1.C=CC=C → Cc1ccc(C2(C)CC=CCC2)cc1: 0.99 ± 0.02
C=C/C=C/C(F)(F)F.O=CO → O[C@@H]1CC=C[C@H](C(F)(F)F)O1: 1.67 ± 0.03
C=C/C=C\O.C=P → OC1C=CCPC1: 0.45 ± 0.02
C=C/C=C\CCl.c1cc[nH]c1 → ClC/C=C\[C@@H]1C[C@H]2C=C[C@@H]1N2: 1.11 ± 0.03
C1=CCC=C1.C=C(C)S(C)(=O)=O → C[C@@]1(S(C)(=O)=O)C[C@H]2C=C[C@@H]1C2: 0.72 ± 0.04
C/C=C\C#N.Oc1ccccc1 → C[C@@H]1C=C=N[C@H]2C(O)=CC=C[C@@H]12: 2.53 ± 0.04